Calculated relative energies of isomers, kcal/mol (gas phase, no zero-point energy; best shapes found; ±0.6 kcal/mol)

| isomer | energy |
|---|---|
| C=C(C)N(C)C=O | 0.0 |
| C/N=C(\C)CC=O | 11.9 |
| C=C1CC(O)N1C | 23.6 |

| isomer | energy |
|---|---|
| CO[C@]1(Cl)C=CCS[C@@H]1Br | 0.0 |
| C=CCC(Cl)(OC)C(=S)Br | 16.6 |
| C=CCS/C(Br)=C(/Cl)OC | 22.2 |

| isomer | energy |
|---|---|
| C[C@H]1C=C[C@H](N)S1 | 0.0 |
| C[C@@H]1SC=C[C@H]1N | 1.5 |
| CC(S)/C=C\C=N | 14.6 |
| C[C@H]1C[C@@H]2N[C@@H]2S1 | 17.1 |

| isomer | energy |
|---|---|
| CC1C(=O)N(O)CCN1P | 0.0 |
| CC1C(O)=[N+]([O-])CCN1P | 10.8 |
| CC(C=O)N(P)C/C=N/O | 25.6 |
| C[C@H]1N2CCN(O)[C@]1(O)P2 | 29.0 |
| C/C=C(/O)N(O)CCN=P | 42.9 |

| isomer | energy |
|---|---|
| C=C(C)/C(CC)=C(\C)C=O | 0.0 |
| C=C(C=O)C(CC)=C(C)C | 0.7 |
| C=C(C=O)C1(C(C)C)CC1 | 8.4 |

| isomer | energy |
|---|---|
| CCC(SC)C(N)=S | 0.0 |
| CSCC(C)C(N)=S | 1.9 |
| CCC(S)C(=S)NC | 4.5 |
| CCC(SC)C(=N)S | 13.7 |
| CS[C@H]1CC[C@@]1(N)S | 24.0 |